[R]C1CO1 with formic acid: calculated barriers for 5 substituents R (electronic energies, gas phase; relative to separate molecules; closed-shell steps only; lowest routes found; ±0.6 kcal/mol)

R = 2-hydroxyethyl: O=CO.OCCC1CO1 → O=COCC(O)CCO

R,barrier / kcal/mol,reaction energy / kcal/mol
chloromethyl,46.8,-28.9
2-hydroxyethyl,46.9,-27.7
fluoro,49.9,-31.6
methylthio,54.6,-29.6
cyano,56.0,-27.7